Loss of formic acid: 5 computed examples (electronic energies, gas phase; products apart; closed-shell steps only; ±0.02 eV)

(barrier, reaction energy; eV)
C=C=C[C@H](C)[C@@H](C)C(O)O>>C=C=CC(C)CC.O=CO  3.55  0.04
CC(N)(N)OC=O>>CC(=N)N.O=CO  0.32  0.32
CNCOC=O>>C=NC.O=CO  0.99  0.70
O=CSN(O)N1CC1>>O=CO.S=NN1CC1  1.88  -0.99
CN(C)C(/C=C(\N)S)C(=O)O>>CN(C)/C=C/C(=N)S.O=CO  1.94  0.63